Calculated reaction path (gas phase, electronic energies; from a machine-learned potential, ±0.04 eV)

C=CC(N)(O)Cc1ccncc1 → C=CC(=O)Cc1ccncc1.N (loss of ammonia)

24
reactant, positions in Å
C -0.0 0.9 -1.0
O -1.4 0.6 -1.3
N -0.0 2.0 -0.0
C 0.6 -0.4 -0.6
C 0.6 1.5 -2.3
C 1.7 0.9 -2.9
C -0.0 -0.9 0.7
C 0.6 -0.8 1.9
C 0.1 -1.2 3.1
N -1.1 -1.8 3.2
C -1.8 -2.0 2.0
C -1.3 -1.5 0.8
H -1.8 1.5 -1.3
H -0.3 1.6 0.9
H 0.9 2.4 0.1
H 0.4 -1.2 -1.4
H 1.6 -0.3 -0.4
H 0.2 2.4 -2.6
H 2.1 1.4 -3.8
H 2.1 -0.0 -2.6
H 1.6 -0.3 2.0
H 0.6 -1.1 4.1
H -2.7 -2.4 2.1
H -1.9 -1.7 -0.1

24
transition state, 1.70 eV above the reactant
C -0.0 0.8 -1.2
O -1.4 0.7 -1.4
N -0.2 1.8 -0.0
C 0.6 -0.5 -0.6
C 0.7 1.4 -2.3
C 1.9 0.9 -2.8
C -0.1 -1.0 0.7
C 0.6 -0.8 1.9
C -0.1 -1.2 3.1
N -1.3 -1.7 3.1
C -1.9 -1.8 1.9
C -1.3 -1.5 0.7
H -1.3 1.6 -0.4
H 0.0 1.5 0.9
H 0.3 2.7 -0.2
H 0.5 -1.3 -1.4
H 1.7 -0.4 -0.4
H 0.2 2.2 -2.7
H 2.3 1.4 -3.7
H 2.4 0.1 -2.5
H 1.6 -0.4 2.0
H 0.4 -1.1 4.0
H -2.9 -2.3 1.9
H -1.9 -1.6 -0.2

24
product, 0.08 eV relative to the reactant
C -0.2 0.4 -1.6
O -1.3 0.8 -1.3
N 0.3 2.4 0.9
C 0.6 -0.6 -0.7
C 0.5 1.0 -2.7
C 1.8 0.7 -3.1
C -0.1 -1.0 0.5
C 0.5 -0.8 1.8
C -0.2 -1.3 2.9
N -1.4 -1.9 2.9
C -2.0 -2.0 1.7
C -1.4 -1.6 0.5
H -0.6 2.3 0.4
H 0.2 2.1 1.8
H 0.5 3.4 1.0
H 0.8 -1.4 -1.4
H 1.6 -0.2 -0.5
H -0.1 1.8 -3.3
H 2.2 1.2 -4.0
H 2.4 0.0 -2.5
H 1.4 -0.4 1.9
H 0.2 -1.2 3.9
H -3.0 -2.5 1.7
H -1.9 -1.8 -0.4

Bond lengths, start to saddle to product (Å; atoms in order): C1–N3 1.45, 1.57, 3.17; O2–H13 0.96, 1.39, 2.41; N3–H13 2.29, 1.18, 1.01